Lowest calculated barriers found (gas phase, electronic energies; reactants and products apart; closed-shell steps only; ±0.6 kcal/mol)

CC(=O)NP(C)C.S

| product | barrier (kcal/mol) | reaction energy (kcal/mol) |
|---|---|---|
| CP(C)NC(C)(O)S | 30.3 | 7.5 |
| CC(=O)S.CP(C)N | 38.9 | 9.6 |


CC(=O)Nc1ccc(C(F)(F)F)cc1.S

| product | barrier (kcal/mol) | reaction energy (kcal/mol) |
|---|---|---|
| CC(O)(S)Nc1ccc(C(F)(F)F)cc1 | 33.6 | 7.2 |


BO.NC(=O)CCC(=O)O

| product | barrier (kcal/mol) | reaction energy (kcal/mol) |
|---|---|---|
| NC(=O)CCC(O)OBO | 12.0 | -33.0 |
| BOC(N)(O)CCC(=O)O | 36.3 | 7.1 |


BO.C=C(C)NC(C)=O

| product | barrier (kcal/mol) | reaction energy (kcal/mol) |
|---|---|---|
| C=C(C)NC(C)OBO | 14.8 | -39.7 |
| BOC(C)(C)NC(C)=O | 38.0 | -16.0 |
| BOC(C)=O.C=C(C)N | 40.0 | 8.1 |
| BOCC(C)NC(C)=O | 59.4 | -11.7 |


BO.CCNC(C)=O

| product | barrier (kcal/mol) | reaction energy (kcal/mol) |
|---|---|---|
| CCNC(C)OBO | 11.8 | -32.1 |
| CC1=[NH+]C(C)[BH-](O)O1.[H][H] | 40.7 | -5.5 |
| CC(=O)NCCBO.[H][H] | 43.0 | 3.8 |
| CC[NH2+][BH-](O)C(C)=O | 72.4 | -14.4 |


BO.CC(=O)NCCl

| product | barrier (kcal/mol) | reaction energy (kcal/mol) |
|---|---|---|
| CC(NCCl)OBO | 13.0 | -35.6 |
| BOC(C)(O)NCCl | 34.1 | 2.5 |
| O=C(CBO)NCCl.[H][H] | 43.1 | -2.4 |


BO.CC(=O)NNC(C)=O

| product | barrier (kcal/mol) | reaction energy (kcal/mol) |
|---|---|---|
| CC(=O)NNBO.CC=O | 17.1 | -16.9 |
| CC1=[NH+]NC(C)(O)O[BH2-]O1 | 33.7 | -3.5 |
| BOC(C)=O.CC(=O)NN | 35.9 | 8.4 |


CC(=O)Nc1ccc(Cl)cc1.NO

| product | barrier (kcal/mol) | reaction energy (kcal/mol) |
|---|---|---|
| CC(=O)NO.Nc1ccc(Cl)cc1 | 42.1 | -0.6 |
| CC(=O)NC1(NO)C=CC(Cl)=CC1 | 59.9 | 10.6 |
| CC(=O)N[C@H]1C=CC(Cl)=C[C@@H]1ON | 71.5 | 18.6 |